Calculated reactions, lowest barriers found (electronic energies, gas phase; products apart; closed-shell steps only; from a machine-learned potential)

From CC[C@@]1(S)S[C@H](SC)C1=O
- CCC(=S)C(=O)C(S)SC: reaction energy 4.8 ± 0.7 kcal/mol, Ea = 43.3 ± 0.7 kcal/mol
- C=C.CSC1SC(S)=C1O: reaction energy 42.7 ± 0.7 kcal/mol, Ea = 67.6 ± 0.7 kcal/mol
- CCC(=S)SC(C=O)SC: reaction energy 1.6 ± 0.7 kcal/mol, Ea = 75.4 ± 0.7 kcal/mol

From CNCOC(O)OC(C)=O
- C=NC.CC(=O)OC(O)O: reaction energy 12.0 ± 0.7 kcal/mol, Ea = 45.8 ± 0.7 kcal/mol
- CC(=O)OC=O.CNCO: reaction energy 13.9 ± 0.7 kcal/mol, Ea = 46.5 ± 0.7 kcal/mol
- CNCOC(C)=O.O=CO: reaction energy -3.7 ± 0.7 kcal/mol, Ea = 47.6 ± 0.7 kcal/mol
- C=C(O)OC(O)OCNC: reaction energy 26.4 ± 0.7 kcal/mol, Ea = 78.4 ± 0.7 kcal/mol

From C[C@@]1(SN)[C@@H]2C[C@@H]21
- CC1=CCC1.N=S: reaction energy 23.3 ± 0.5 kcal/mol, Ea = 48.0 ± 0.5 kcal/mol
- C=C1[C@H]2C[C@@H]12.NS: reaction energy 34.4 ± 0.5 kcal/mol, Ea = 65.8 ± 0.5 kcal/mol
- CC(=S)C1=CC1.N: reaction energy 12.3 ± 0.5 kcal/mol, Ea = 69.2 ± 0.6 kcal/mol
- C=C/C=C(\C)SN: reaction energy -27.8 ± 0.5 kcal/mol, Ea = 69.6 ± 2.1 kcal/mol
- CC(=S)[C@@H]1C[C@@H]1N: reaction energy -29.0 ± 0.5 kcal/mol, Ea = 74.2 ± 2.1 kcal/mol

From C[C@@](N)(CBr)[C@H]1CN1
- CC(N)(CBr)CC=N: reaction energy -13.2 ± 0.6 kcal/mol, Ea = 64.7 ± 2.1 kcal/mol

From COC(O)(S)CCCCBr
- COC(=O)CCCCBr.S: reaction energy -7.7 ± 0.7 kcal/mol, Ea = 30.8 ± 0.7 kcal/mol
- CO.OC(=S)CCCCBr: reaction energy 5.7 ± 0.7 kcal/mol, Ea = 33.0 ± 0.7 kcal/mol
- COC(=S)CCCCBr.O: reaction energy 0.8 ± 0.7 kcal/mol, Ea = 40.1 ± 0.7 kcal/mol
- CO.O=C(S)CCCCBr: reaction energy 3.8 ± 0.7 kcal/mol, Ea = 41.6 ± 0.7 kcal/mol
- Br.C=CCCC(O)(S)OC: reaction energy 21.9 ± 0.7 kcal/mol, Ea = 59.9 ± 0.8 kcal/mol
- CO/C(S)=C/CCCBr.O: reaction energy 18.3 ± 0.7 kcal/mol, Ea = 69.9 ± 0.7 kcal/mol
- CS.O=C(O)CCCCBr: reaction energy -14.9 ± 0.7 kcal/mol, Ea = 72.0 ± 0.7 kcal/mol

From CC1OB/C1=C\CBr
- B=O.CC=C=CCBr: reaction energy 13.6 ± 0.6 kcal/mol, Ea = 46.5 ± 0.6 kcal/mol
- C/C=[O+]/[BH-]=C=CCBr: reaction energy 51.0 ± 0.6 kcal/mol, Ea = 54.6 ± 0.6 kcal/mol
- Br.C=C=C1BOC1C: reaction energy 28.9 ± 0.6 kcal/mol, Ea = 57.3 ± 2.1 kcal/mol